Isomers, calculated energies in kJ/mol (gas phase, electronic energies; best shapes found; ±3 kJ/mol)

C=C/C(N)=C(\C#CC)NC < CNC1=C=C(C)CC=C1N < CC#CC1(NC)CC=C1N
0, 17, 60

COP(C)(=O)OCP(C)C < COP1(C)(C)OCP(C)O1 < COP1(C)(O)CP(C)CO1 < C=P(O)(OC)OCP(C)C < CP(C)COP1(C)(O)CO1
0, 99, 137, 178, 209

C[C@@H]1NCC=C[C@@H]1C=N < N=CCC1CC=CCN1 < N=CCC1C=CCCN1 < N[C@@H]1C[C@@H]2NCC=C[C@H]12 < C=C/C=C/C(N)CC=N < NC1/C=C/CC/N=C/C1
0, 5, 9, 32, 56, 107

COP(=O)(CSC)OC < COP(O)(=CSC)OC < COP1(O)(OC)CSC1 < COP1(OC)(SC)CO1
0, 140, 168, 219

C=C(O)/C(F)=C/N < C=C(O)/C(F)=C\N < CC(N)C(F)=C=O < NC1CC(O)=C1F
0, 10, 58, 59

CC#CCOP(C)(=O)OC < C=P(O)(OC)OCC#CC < CO[PH]1(C)OC=C=C(C)O1
0, 184, 282